Calculated reactions, lowest barriers found (electronic energies, gas phase; ±0.5 kcal/mol)

Start: CC(=S)NCC=S
  C/C(S)=[NH+]/C=C\[S-]   activation energy 26.6 kcal/mol   ΔE 17.3 kcal/mol
  CC1=NCC(S)S1   activation energy 31.4 kcal/mol   ΔE -9.4 kcal/mol
  C=CSSC(C)=N   activation energy 36.3 kcal/mol   ΔE 3.0 kcal/mol
  C=C1NCCSS1   activation energy 57.3 kcal/mol   ΔE 1.4 kcal/mol
  CC1=NCCSS1   activation energy 60.4 kcal/mol   ΔE -8.0 kcal/mol
  C=C(S)NCC=S   activation energy 62.1 kcal/mol   ΔE 21.4 kcal/mol
  CC(=N)SCC=S   activation energy 72.9 kcal/mol   ΔE 7.3 kcal/mol
  C/C(S)=N/CC=S   activation energy 76.7 kcal/mol   ΔE 12.8 kcal/mol